Calculated reactions, lowest barriers found (gas phase, electronic energies; relative to separate molecules; products apart, ions in contact; closed-shell steps only; machine-learned potential)

Start: C=C(C)C(CO)NC
* C=O.CNC=C(C)C, barrier 184 ± 2 kJ/mol   reaction energy +71 ± 2 kJ/mol  (loss of formaldehyde)
* CNC1COC1(C)C, barrier 276 ± 2 kJ/mol   reaction energy +19 ± 2 kJ/mol
* CN[C@H]1COC[C@H]1C, barrier 330 ± 2 kJ/mol   reaction energy -22 ± 2 kJ/mol
* CN[C@H]1COC[C@@H]1C, barrier 337 ± 2 kJ/mol   reaction energy -26 ± 2 kJ/mol
* CNC(CO)C1CC1, barrier 349 ± 9 kJ/mol   reaction energy +45 ± 2 kJ/mol
* C=C(C)CNC.C=O, barrier 397 ± 2 kJ/mol   reaction energy +89 ± 2 kJ/mol  (loss of formaldehyde)
* C/N=C/CO.C=CC, barrier 442 ± 2 kJ/mol   reaction energy +71 ± 2 kJ/mol  (loss of propene)

---

Start: C=C(C)C(C)(C#CO)CC
* CC[C@]1(C)C2=C(O)C[C@]21C, barrier 225 ± 2 kJ/mol   reaction energy +111 ± 2 kJ/mol
* C=C.C=C(C)C(C)=C=CO, barrier 244 ± 2 kJ/mol   reaction energy +54 ± 2 kJ/mol  (loss of ethylene)
* C=C(C)C(C)(C=C=O)CC, barrier 259 ± 2 kJ/mol   reaction energy -126 ± 2 kJ/mol

---

Start: CC(=C=C=O)C(C)Cl
* C=CC(C)=C=C=O.Cl, barrier 233 ± 2 kJ/mol   reaction energy +74 ± 2 kJ/mol  (loss of hydrogen chloride)
* C=CCl.CC#CC=O, barrier 256 ± 2 kJ/mol   reaction energy +124 ± 2 kJ/mol
* CC1=C=C(O)CC1Cl, barrier 396 ± 2 kJ/mol   reaction energy +94 ± 2 kJ/mol

---

Start: C[C@]12N[C@@]1(O)C(O)=NO2
* CC(=O)NC1(O)N=C1O, barrier 142 ± 3 kJ/mol   reaction energy -135 ± 3 kJ/mol
* CC1(N)ON=C(O)C1=O, barrier 177 ± 3 kJ/mol   reaction energy -84 ± 3 kJ/mol
* C[C@]12N[C@@]1(O)C(=O)NO2, barrier 224 ± 3 kJ/mol   reaction energy -3 ± 3 kJ/mol  ([1,3] hydrogen shift)
* CC1=NC1(O)/C(O)=N\O, barrier 265 ± 3 kJ/mol   reaction energy +53 ± 3 kJ/mol

---

Start: N/C(F)=C(/N)[SH+][BH-]1CC(=O)N=N1
* N=C(F)C(N)(S)N1NBCC1=O, barrier 64 ± 4 kJ/mol   reaction energy -147 ± 4 kJ/mol
* N/C(F)=C(/N)S[BH-]1CC(=O)N=[NH+]1, barrier 102 ± 4 kJ/mol   reaction energy -93 ± 4 kJ/mol
* N=C=C(N)F.O=C1C[BH-](S)[NH+]=N1, barrier 130 ± 4 kJ/mol   reaction energy +97 ± 4 kJ/mol
* NC1(F)OC2=NN3[BH-](C2)[SH+]C31N, barrier 314 ± 4 kJ/mol   reaction energy +205 ± 4 kJ/mol

---

Start: COC#CC=N.N#CN1OO1
* COC#C/C=[NH+]/[O-].N#CN=O, barrier 30 ± 3 kJ/mol   reaction energy -200 ± 3 kJ/mol

---

Start: N=C(O)NN
* NNC(N)=O, barrier 138 ± 2 kJ/mol   reaction energy -65 ± 1 kJ/mol  ([1,3] hydrogen shift)
* N=C=O.NN, barrier 195 ± 2 kJ/mol   reaction energy +42 ± 2 kJ/mol  (loss of isocyanic acid)
* N/N=C(/N)O, barrier 210 ± 1 kJ/mol   reaction energy -20 ± 1 kJ/mol  ([1,3] hydrogen shift)
* N=C=NN.O, barrier 276 ± 1 kJ/mol   reaction energy +119 ± 1 kJ/mol  (loss of water)
* N#CNN.O, barrier 297 ± 1 kJ/mol   reaction energy +91 ± 1 kJ/mol  (loss of water)

---

Start: C=C/N=N\S.CC/N=C(/C)S
* C=C/N=[NH+]\S.CC/N=C(/C)[S-], barrier 105 ± 4 kJ/mol   reaction energy +101 ± 3 kJ/mol  (hydrogen transfer between molecules)
* C=C/N=N\S/C(C)=N\CC.S, barrier 188 ± 3 kJ/mol   reaction energy -7 ± 3 kJ/mol
* CC/N=C(/C)SC/C=N/NS, barrier 230 ± 3 kJ/mol   reaction energy -86 ± 3 kJ/mol  (addition)